Calculated reaction path (gas phase, electronic energies; from a machine-learned potential, ±2 kJ/mol)

C=C(CS)NO → CC1(NO)CS1

Start (Å)
C 0.8 -0.3 1.4
C 0.2 0.3 0.4
C 0.6 -0.0 -1.0
S -0.5 -1.2 -1.9
N -0.8 1.3 0.5
O -1.7 1.3 -0.6
H 1.6 -1.0 1.3
H 0.4 -0.1 2.4
H 0.6 0.8 -1.7
H 1.6 -0.5 -1.0
H -0.3 -2.2 -1.0
H -1.2 1.2 1.4
H -2.0 0.4 -0.7

Saddle point (Å), 136 kJ/mol above the start
C 0.6 -0.7 1.2
C 0.2 0.3 0.3
C 0.7 0.1 -1.1
S -0.5 -1.3 -1.5
N -0.8 1.1 0.5
O -1.5 1.5 -0.6
H 1.6 -1.1 1.2
H 0.0 -0.8 2.1
H 0.5 0.9 -1.8
H 1.7 -0.3 -1.1
H -0.1 -1.5 0.1
H -1.3 1.1 1.3
H -1.7 0.7 -1.1

Product (Å), -32 kJ/mol from the start
C 0.5 -0.8 1.2
C -0.0 -0.1 0.0
C 0.7 -0.1 -1.2
S -0.8 -1.1 -1.3
N -0.7 1.1 0.4
O -1.3 1.8 -0.7
H 1.2 -0.2 1.7
H -0.3 -1.1 1.9
H 0.7 0.8 -1.8
H 1.6 -0.7 -1.3
H 1.0 -1.8 0.9
H -1.4 0.9 1.0
H -1.7 1.1 -1.2

Changing bonds at start, saddle and product (Å; atoms numbered as listed): S4–H11 1.34, 1.72, 2.92; C1–H11 3.26, 1.46, 1.09; C2–S4 2.76, 2.52, 1.88


C[C@@H](N)[C@@](C)(F)S → CC(=S)C(C)N.F (loss of hydrogen fluoride)

Start (Å)
C -1.6 -0.4 0.3
C -0.5 -0.0 -0.6
N -0.5 1.4 -0.8
C 0.9 -0.5 -0.0
C 1.2 0.1 1.3
F 0.8 -1.9 0.1
S 2.2 -0.1 -1.2
H -2.6 -0.2 -0.1
H -1.6 0.2 1.3
H -1.6 -1.4 0.6
H -0.6 -0.6 -1.5
H 0.2 1.7 -1.5
H -1.4 1.7 -1.1
H 0.5 -0.2 2.0
H 2.2 -0.2 1.6
H 1.2 1.2 1.2
H 1.6 -0.7 -2.3

Saddle point (Å), 186 kJ/mol above the start
C -1.6 -0.3 0.3
C -0.5 0.1 -0.7
N -0.5 1.6 -0.8
C 0.9 -0.2 -0.2
C 1.2 -0.0 1.2
F 0.8 -2.0 -0.3
S 2.2 -0.1 -1.4
H -2.6 -0.1 -0.2
H -1.5 0.3 1.2
H -1.5 -1.4 0.5
H -0.6 -0.3 -1.6
H 0.1 1.9 -1.6
H -1.4 2.0 -0.9
H 0.5 -0.5 1.9
H 2.2 -0.4 1.4
H 1.2 1.1 1.4
H 1.6 -1.6 -1.1

Product (Å), +18 kJ/mol from the start
C -1.1 -0.8 0.7
C -0.4 0.1 -0.4
N -1.0 1.4 -0.3
C 1.1 0.1 -0.1
C 1.6 1.1 0.8
F -0.2 -2.7 -2.2
S 2.0 -1.0 -0.8
H -2.2 -0.8 0.5
H -0.9 -0.4 1.7
H -0.7 -1.8 0.7
H -0.6 -0.4 -1.3
H -0.7 2.0 -1.1
H -2.0 1.4 -0.3
H 1.0 1.2 1.7
H 2.6 0.9 1.1
H 1.5 2.1 0.4
H 0.6 -2.3 -1.9

Changing bonds at start, saddle and product (Å; atoms numbered as listed): C4–F6 1.39, 1.78, 3.72; S7–H17 1.34, 1.63, 2.19; F6–H17 2.78, 1.17, 0.94


CC[C@]1(N)[C@H]2N[C@H]21 → CC/C(N)=C\C=N

Start (Å)
C 1.2 1.3 -1.1
C -0.2 0.8 -1.0
C -0.6 -0.2 0.1
N -2.0 -0.5 0.0
C 0.5 -1.2 0.5
N -0.2 -1.5 1.8
C 0.1 -0.1 1.4
H 1.3 2.0 -1.9
H 1.9 0.5 -1.2
H 1.5 1.8 -0.1
H -0.9 1.7 -0.9
H -0.5 0.4 -2.0
H -2.2 -1.2 0.8
H -2.2 -1.0 -0.8
H 1.4 -1.5 0.2
H 0.6 -1.7 2.5
H 0.7 0.7 1.9

Saddle point (Å), 108 kJ/mol above the start
C 1.1 1.1 -1.4
C -0.3 0.6 -1.1
C -0.6 0.1 0.2
N -2.0 -0.2 0.4
C 0.6 -0.9 0.8
N 0.0 -1.6 1.9
C 0.2 0.4 1.3
H 1.2 1.5 -2.4
H 1.8 0.2 -1.4
H 1.5 1.8 -0.7
H -1.0 1.5 -1.3
H -0.6 -0.1 -1.9
H -2.1 -0.8 1.3
H -2.3 -0.8 -0.4
H 1.4 -1.2 0.2
H 0.7 -2.0 2.4
H 0.1 0.8 2.3

Product (Å), -218 kJ/mol from the start
C 0.9 1.3 -1.3
C -0.3 0.3 -1.2
C -0.8 0.2 0.3
N -1.6 1.3 0.6
C 0.7 -1.6 1.0
N 1.1 -2.4 2.0
C -0.3 -0.6 1.2
H 1.2 1.3 -2.4
H 1.8 1.0 -0.7
H 0.6 2.3 -1.0
H -1.1 0.6 -1.8
H 0.0 -0.7 -1.5
H -2.1 1.2 1.5
H -2.3 1.5 -0.2
H 1.1 -1.7 -0.0
H 1.8 -3.0 1.6
H -0.7 -0.6 2.2

Bond lengths, start to saddle to product (Å; atoms in order): C3–C5 1.51, 1.61, 2.48; N6–C7 1.49, 2.08, 2.37